Partners for FC(F)(F)OC1CS1: lowest calculated barriers found (gas phase, electronic energies; reactants and products apart; closed-shell steps only; machine-learned potential)

- diazomethane → C=COC(F)(F)F.C=NN=S (barrier 1.70 ± 0.03 eV, reaction energy +1.03 ± 0.03 eV)
- hydrogen chloride → FC(F)(F)OC(Cl)CS (barrier 1.71 ± 0.03 eV, reaction energy -0.72 ± 0.03 eV)
- water → OC(CS)OC(F)(F)F (barrier 2.00 ± 0.03 eV, reaction energy -0.88 ± 0.03 eV)
- vinyl alcohol → C[C@H](O)[C@H]1S[C@H]1OC(F)(F)F (barrier 2.96 ± 0.03 eV, reaction energy -1.13 ± 0.03 eV)
- methylamine → CNC(CS)OC(F)(F)F (barrier 1.78 ± 0.03 eV, reaction energy -1.08 ± 0.03 eV)
- 1-methoxybutadiene → C/C=C\[C@H](OC)[C@@]1(OC(F)(F)F)CS1 (barrier 2.22 ± 0.04 eV, reaction energy -0.77 ± 0.04 eV)
- nitrone → CN1CSCC(OC(F)(F)F)O1 (barrier 1.53 ± 0.04 eV, reaction energy -1.54 ± 0.04 eV)
- ammonia → NC(CS)OC(F)(F)F (barrier 2.01 ± 0.03 eV, reaction energy -0.94 ± 0.03 eV)
- methyl vinyl ether → CO/C=C/CC(S)OC(F)(F)F (barrier 2.51 ± 0.09 eV, reaction energy -1.06 ± 0.04 eV)
- hydroxyborane → OBSCCOC(F)(F)F (barrier 1.55 ± 0.03 eV, reaction energy -2.15 ± 0.03 eV)
- hydrogen bromide → FC(F)(F)OC(Br)CS (barrier 1.27 ± 0.03 eV, reaction energy -0.80 ± 0.03 eV)
- silane → FC(F)(F)OC([SiH3])CS (barrier 2.25 ± 0.09 eV, reaction energy -1.10 ± 0.03 eV)
- hydrogen fluoride → FC1CS1.OC(F)(F)F (barrier 1.99 ± 0.03 eV, reaction energy +0.08 ± 0.03 eV)